Substituent effects on [R]CC#N with water (addition), calculated (electronic energies, gas phase; relative to separate molecules; closed-shell steps only; lowest routes found; from a machine-learned potential, ±0.5 kcal/mol)

R = cyano: N#CCC#N.O → N#CC/C=N/O

barrier, kcal/mol
N#CCC#N.O → N#CC/C=N/O: 89.2
CC(C)(C)CC#N.O → CC(C)(C)C/C=N/O: 94.2
N#CCC(F)(F)F.O → O/N=C/CC(F)(F)F: 91.1
N#CCC1CO1.O → O/N=C/CC1CO1: 92.4
N#CCC(F)F.O → O/N=C/CC(F)F: 92.5
N#CCCF.O → O/N=C/CCF: 92.3